[1,2] hydrogen shift, calculated (electronic energies, gas phase; closed-shell steps only; ±0.6 kcal/mol)

(reaction energy, barrier; kcal/mol)
C=C(C)C(Br)CNS → C=C(C)C(Br)C[NH2+][S-]: 11.3, 43.6
C/C=C1\CC(C#N)=NP1 → C/C=C1\CC(C#N)=[NH+][P-]1: 7.6, 47.6
O=C(Cl)C(=O)C1CN(O)CS1 → O=C(Cl)C(=O)C1C[NH+]([O-])CS1: 18.6, 51.9
NCN(O)C=O → NC[NH+]([O-])C=O: 30.8, 55.8
COCN1C=CS1 → COCN1[C]CS1: 26.1, 60.0
C/C(S)=C/OCC(C)C=S → C[C@H](S)[C]OC[C@H](C)C=S: 43.9, 60.2
CN1CC(C=O)=NC1Br → CN1C/C(=C\[O-])[NH+]=C1Br: 30.2, 67.4
C/C(=N\N)C(C)C(C)C → C/C(=[NH+]\[NH-])C(C)C(C)C: 22.9, 68.1
C/C=N\NCCC=C(C)C → C/C=[NH+]\[N-]CCC=C(C)C: 19.9, 68.9
CC1(CCO)C=NCC1 → CC1(CCO)C=[NH+][CH-]C1: 38.2, 78.4
CC1(CCO)C=NCC1 → CC1(CCO)[C]NCC1: 32.9, 78.6
C1NC[C@H]2NC[C@@H]1O2 → [CH-]1[NH2+]C[C@@H]2CN[C@H]1O2: 60.7, 88.5